Computed reactions, easiest found (gas phase, electronic energies; products apart; machine-learned potential)

reactant: C=C1CCC[C@@H](C)[C@@]1(C)CO
product: C=O.CC1=C(C)C(C)CCC1
barrier: 198 ± 2 kJ/mol
reaction energy: 71 ± 2 kJ/mol

reactant: C=C1CCC[C@@H](C)[C@@]1(C)CO
product: C=CCCC/C(C)=C(\C)CO
barrier: 261 ± 2 kJ/mol
reaction energy: 95 ± 2 kJ/mol

reactant: C=C1CCC[C@@H](C)[C@@]1(C)CO
product: C[C@@H]1CCC[C@@]2(C)OC[C@]12C
barrier: 324 ± 9 kJ/mol
reaction energy: 108 ± 2 kJ/mol

reactant: C=C1CCC[C@@H](C)[C@@]1(C)CO
product: C[C@@H]1CCC[C@H]2COC[C@@]21C
barrier: 343 ± 2 kJ/mol
reaction energy: -16 ± 2 kJ/mol

reactant: C=C1CCC[C@@H](C)[C@@]1(C)CO
product: C=CC(C)(CO)C(=C)CCC
barrier: 414 ± 9 kJ/mol
reaction energy: 103 ± 2 kJ/mol

reactant: C=C1CCC[C@@H](C)[C@@]1(C)CO
product: C#C[C@](C)(CO)[C@H](C)CCC
barrier: 502 ± 2 kJ/mol
reaction energy: 145 ± 2 kJ/mol